[1,3] shift of a group: 4 computed examples (gas phase, electronic energies; closed-shell steps only; from a machine-learned potential)

(barrier; kcal/mol)
- CC#CC(O)=C=NC → CC#CC(C)(O)C#N: 44 ± 2
- C=CC1=C(Cl)CCS1 → ClC1=C=CCSCC1: 81 ± 2
- C=C1OCC1(F)CN → NCC1(F)CCC1=O: 52 ± 2
- CC(Br)(C#N)[SiH2]O → CC(Br)=C=N[SiH2]O: 46 ± 1